Computed reactant, transition state and product (electronic energies, gas phase; ±0.03 eV)

C=C(CCCS)OCO → C=O.CC(=O)CCCS (loss of formaldehyde)

Reactant (Å):
C 0.543 -1.812 0.922
C 0.331 -0.838 0.031
C 0.431 0.619 0.352
C -0.931 1.309 0.302
C -0.840 2.819 0.456
S -0.219 3.392 2.063
O -0.020 -1.012 -1.275
C -0.063 -2.341 -1.750
O 1.203 -2.895 -1.917
H 0.434 -2.864 0.705
H 0.805 -1.540 1.932
H 0.873 0.730 1.341
H 1.100 1.087 -0.375
H -1.571 0.899 1.085
H -1.401 1.091 -0.658
H -0.228 3.255 -0.333
H -1.831 3.265 0.381
H 1.055 3.026 1.893
H -0.510 -2.283 -2.735
H -0.686 -2.938 -1.080
H 1.616 -2.976 -1.054

Transition state (Å), 1.46 eV above it:
C 0.243 -1.815 0.671
C 0.072 -0.799 -0.287
C 0.283 0.647 0.046
C -1.031 1.282 0.501
C -0.894 2.766 0.808
S 0.172 3.155 2.224
O -0.160 -1.084 -1.511
C 0.597 -2.574 -1.988
O 1.588 -2.819 -1.213
H -0.420 -2.670 0.588
H 0.480 -1.507 1.680
H 1.017 0.720 0.849
H 0.662 1.160 -0.837
H -1.399 0.761 1.387
H -1.777 1.159 -0.286
H -0.540 3.315 -0.064
H -1.864 3.179 1.080
H 1.346 2.951 1.617
H 0.833 -2.221 -2.989
H -0.292 -3.208 -1.927
H 1.174 -2.408 -0.064

Product (Å), at 0.01 eV:
C 0.052 -1.695 0.700
C -0.127 -0.687 -0.401
C 0.188 0.751 -0.065
C -1.039 1.414 0.562
C -0.804 2.863 0.959
S 0.368 3.095 2.325
O -0.516 -1.002 -1.509
C 1.005 -3.205 -2.305
O 1.878 -3.318 -1.481
H -0.530 -2.589 0.495
H -0.214 -1.274 1.667
H 1.023 0.788 0.637
H 0.463 1.268 -0.984
H -1.354 0.853 1.444
H -1.861 1.381 -0.158
H -0.479 3.458 0.106
H -1.731 3.302 1.327
H 1.489 2.866 1.636
H 1.102 -2.527 -3.164
H 0.070 -3.778 -2.239
H 1.107 -1.972 0.735

Changing bonds at start, saddle and product (Å; atoms numbered as listed): O7–C8 1.41, 1.74, 2.79; O9–H21 0.96, 1.29, 2.70; C1–H21 2.53, 1.33, 1.09